Easiest calculated reactions found for C=C=C, by partner (gas phase, no zero-point energy; reactants and products apart; closed-shell steps only)

methyl vinyl ether: C#CCCCOC, barrier 36.5 ± 0.3 kcal/mol, ΔE -20.8 ± 0.3 kcal/mol
isoprene: C=C1CCC=C(C)C1, barrier 26.0 ± 0.3 kcal/mol, ΔE -56.1 ± 0.3 kcal/mol
vinyl alcohol: C=C(C)CC=O, barrier 25.5 ± 0.2 kcal/mol, ΔE -45.6 ± 0.3 kcal/mol
performic acid: C=C1CO1.O=CO, barrier 19.2 ± 0.3 kcal/mol, ΔE -53.2 ± 0.3 kcal/mol
methylborane: C=CCBC, barrier -4.1 ± 0.3 kcal/mol, ΔE -45.2 ± 0.4 kcal/mol
aniline: C=C1C[C@H]2C=C[C@]1(N)C=C2, barrier 34.2 ± 0.7 kcal/mol, ΔE -7.2 ± 0.8 kcal/mol
boron trifluoride: C=C(F)CB(F)F, barrier 31.8 ± 0.5 kcal/mol, ΔE 3.5 ± 0.5 kcal/mol
pyrrole: C=C1C[C@@H]2C=C[C@H]1N2, barrier 26.8 ± 0.6 kcal/mol, ΔE -15.1 ± 0.6 kcal/mol
trimethylphosphine: C=C(C)CP(C)C, barrier 74.9 ± 0.5 kcal/mol, ΔE -37.3 ± 0.5 kcal/mol
hydrogen chloride: C#CC.Cl, barrier 33.6 ± 0.3 kcal/mol, ΔE -1.4 ± 0.3 kcal/mol
trimethylamine: C#CC.CN(C)C, barrier 40.4 ± 0.5 kcal/mol, ΔE -1.4 ± 0.5 kcal/mol
ozone: C=C1COOO1, barrier 6.5 ± 0.9 kcal/mol, ΔE -67.7 ± 1.2 kcal/mol
1,3-butadiene: C=C1CC=CCC1, barrier 25.1 ± 0.3 kcal/mol, ΔE -55.7 ± 0.3 kcal/mol
dimethylborane: C=CCB(C)C, barrier 2.8 ± 0.4 kcal/mol, ΔE -44.7 ± 0.4 kcal/mol
formonitrile oxide: C=C1CC=NO1, barrier 14.8 ± 0.4 kcal/mol, ΔE -60.3 ± 0.5 kcal/mol
methyl azide: C=C1CN=NN1C, barrier 20.1 ± 0.5 kcal/mol, ΔE -43.9 ± 0.5 kcal/mol
hydroxylamine: C=C(C)ON, barrier 48.0 ± 0.4 kcal/mol, ΔE -34.0 ± 0.3 kcal/mol
1-methoxybutadiene: C=C1CC=CC(OC)C1, barrier 24.8 ± 0.4 kcal/mol, ΔE -51.8 ± 0.4 kcal/mol
methylamine: C#CC.CN, barrier 48.1 ± 0.4 kcal/mol, ΔE -1.4 ± 0.3 kcal/mol
silane: C=CC[SiH3], barrier 53.0 ± 0.3 kcal/mol, ΔE -42.0 ± 0.3 kcal/mol
methyl hydroperoxide: C=CCOOC, barrier 54.5 ± 0.2 kcal/mol, ΔE -28.6 ± 0.3 kcal/mol
formaldehyde oxide: C=C1CCOO1, barrier 1.6 ± 0.2 kcal/mol, ΔE -79.5 ± 0.2 kcal/mol
pyridine: C=C1C[C@@H]2C=C[C@H]1C=N2, barrier 30.2 ± 0.7 kcal/mol, ΔE -17.3 ± 0.7 kcal/mol
methylenetrimethylphosphorane: C=C1CP(C)(C)(C)C1, barrier 18.8 ± 0.6 kcal/mol, ΔE -21.7 ± 0.6 kcal/mol
methanol: C=CC.C=O, barrier 38.2 ± 0.2 kcal/mol, ΔE -18.6 ± 0.2 kcal/mol
nitric acid: C=C(C)O[N+](=O)[O-], barrier 27.3 ± 0.5 kcal/mol, ΔE -29.4 ± 0.5 kcal/mol
hydroxyborane: C=CCBO, barrier 14.8 ± 0.3 kcal/mol, ΔE -46.1 ± 0.4 kcal/mol
hydrogen fluoride: C=C(C)F, barrier 46.2 ± 0.3 kcal/mol, ΔE -28.8 ± 0.3 kcal/mol
imidazole: C=C1C[C@@H]2C=N[C@H]1N2, barrier 27.1 ± 0.6 kcal/mol, ΔE -15.6 ± 0.6 kcal/mol